Easiest reactions found, calculated (gas phase, electronic energies; reactants and products apart; closed-shell steps only; machine-learned potential)

product, reaction energy, barrier (kJ/mol)

C/C=C1\NS1.COC1=NC1F
CO[C@]1([C@H](C)C2=NS2)N[C@@H]1F	-125 ± 3	90 ± 3  (addition)
C=C[C@]1([C@@]2(OC)N[C@@H]2F)NS1	-135 ± 3	137 ± 3  (addition)
CCC1(N2C(F)=C2OC)NS1	+77 ± 3	200 ± 4  (addition)
NC(=S)/N=C/P.OC1=C(Cl)N(O)O1
N[C@](S)(/N=C/P)[C@]1(Cl)C(=O)ON1O	-141 ± 4	18 ± 4  (addition)
N/C(S)=N/C(P)OC1=C(Cl)N(O)O1	-20 ± 4	31 ± 4  (addition)
O=C1ON2CCSC12Cl
ClC1=NCCS1.O=C=O	-239 ± 3	132 ± 3  (retro-[2+2] cycloaddition)
CC1=CCC(Cl)SC1=O
Cc1cccsc1=O.Cl	+15 ± 3	183 ± 3  (loss of hydrogen chloride)
CC(=C=O)C(Cl)CC=S	+131 ± 3	204 ± 3
C=CC(C)=C=O.S=CCl	+219 ± 3	262 ± 3  (retro-[4+2] cycloaddition)
CC(=C=O)/C=C\C(S)Cl	+138 ± 3	263 ± 3
C/C(C=O)=C/CC(=S)Cl	+105 ± 3	289 ± 3
C/C(=C/C=C/Cl)C(=O)S	+71 ± 3	314 ± 9
C/C(=C/C=C/Cl)C(O)=S	+78 ± 3	331 ± 3
CC1=C(O)SC(Cl)C=C1	+56 ± 3	355 ± 3  ([1,5] hydrogen shift)
NOC1=CCC=CN1
NOC1=NC[C@H]2C[C@@H]12	+7 ± 2	304 ± 2
NO[C@]12CC=C[C@H]1N2	+69 ± 2	319 ± 2
CCC1=CCOCC1(N)O
CCC1=CCOCC1=O.N	+29 ± 3	191 ± 3  (loss of ammonia)
CCC1=CCOCC1=N.O	+46 ± 3	214 ± 3  (loss of water)
C[C@H]1[C@H]2COC[C@](N)(O)[C@@H]12	+48 ± 3	330 ± 9
CC/C(=C/COC)C(N)=O	-12 ± 3	348 ± 3
[CH2-][OH+]C/C=C(/CC)C(=N)O	+372 ± 3	413 ± 3
C=C(C)O[C@]1(C)CC2=N[C@@H]2C1
CC(C)=O.CC1=CC2N=C2C1	+5 ± 3	167 ± 3  (loss of acetone)
COOC(=S)S.OP1CCCN1
COOC(S)(S)OP1CCCN1	-11 ± 4	150 ± 4  (addition)
ClC12CN1C2
C=NC(=C)Cl	-122 ± 2	154 ± 2
ClCC1=NC1	-41 ± 2	242 ± 9
C=C1CN1Cl	+71 ± 2	276 ± 9
BC1=C(C)C(C)N1
BC(=N)/C(C)=C/C	-39 ± 2	123 ± 2  (ring opening)
[BH2-]=C1[NH+]=C(C)C1C	+44 ± 2	159 ± 2  ([1,2] hydrogen shift)
B[C@]1(C)C=N[C@@H]1C	+15 ± 2	324 ± 9
C=CC1(CCN)CC1
CC1NCCC12CC2	-49 ± 2	235 ± 2
C=CC1(C=C)CC1.N	+62 ± 2	300 ± 2  (loss of ammonia)
C=CC1(C)CC1.C=N	+83 ± 2	441 ± 2
CCC/C=C(/C)NC
C=C.C=CC(C)NC	+134 ± 2	274 ± 2  (loss of ethylene)
[CH2-]/C(=C/CCC)[NH2+]C	+258 ± 2	312 ± 2  ([1,3] hydrogen shift)